Computed reactions, easiest found (gas phase, electronic energies; reactants and products apart; closed-shell steps only)

# C/C=C/N(O)S.OC(OCl)OBr

| product | barrier (kcal/mol) | reaction energy (kcal/mol) |
|---|---|---|
| C[C@H](CN(O)S)O[C@@H](OCl)OBr | 53.8 ± 0.8 | -14.1 ± 0.8 |

* * *

# CCN(C)OCOCCCO

| product | barrier (kcal/mol) | reaction energy (kcal/mol) |
|---|---|---|
| C=NCC.OCCCOCO | 60.2 ± 0.8 | -18.5 ± 0.8 |
| C/C=N\C.OCCCOCO | 61.6 ± 0.8 | -18.9 ± 0.8 |
| C/C=N/C.OCCCOCO | 61.9 ± 0.8 | -22.5 ± 0.8 |

* * *

# C=NOC1=CC(=O)C(C)O1

| product | barrier (kcal/mol) | reaction energy (kcal/mol) |
|---|---|---|
| C=NOC(=O)/C=C1/OC1C | 40.1 ± 0.7 | 26.1 ± 0.7 |
| C=CC(=O)CC(=O)ON=C | 74.3 ± 0.7 | 2.1 ± 0.7 |
| C#[N+][O-].CC1OC=CC1=O | 75.5 ± 0.7 | 30.5 ± 0.7 |
| C=NOc1cc(O)c(C)o1 | 77.4 ± 0.7 | 13.2 ± 0.7 |

* * *

# CC1(C)CCC/C1=C\Cl

| product | barrier (kcal/mol) | reaction energy (kcal/mol) |
|---|---|---|
| C=CCC(CCl)=C(C)C | 84.5 ± 2.1 | 19.1 ± 0.6 |
| C[C@]12CCC[C@@]1(CCl)C2 | 86.5 ± 2.1 | 4.0 ± 0.6 |
| CC1(C)C=C(Cl)CCC1 | 89.2 ± 0.7 | -5.5 ± 0.6 |
| CC1(C)C[C@H]2C[C@]21CCl | 92.3 ± 2.1 | 27.6 ± 0.6 |

* * *

# C[C@H]1[C@H](N)[C@H]1[SiH3]

| product | barrier (kcal/mol) | reaction energy (kcal/mol) |
|---|---|---|
| CC(C=N)C[SiH3] | 52.5 ± 2.0 | -10.1 ± 0.4 |
| CCC([SiH3])C=N | 78.9 ± 0.5 | -9.5 ± 0.4 |

* * *

# C=C=C=CC(C)(CO)OC

| product | barrier (kcal/mol) | reaction energy (kcal/mol) |
|---|---|---|
| C=C=C/C=C(\C)OC.C=O | 47.5 ± 0.4 | 7.2 ± 0.4 |
| C=C=C/C=C(\C)CO.C=O | 49.8 ± 0.4 | 2.2 ± 0.4 |
| C#CC=C.C=C(CO)OC | 56.7 ± 0.4 | 17.8 ± 0.4 |
| C=CC1=CC(C)(OC)CO1 | 58.8 ± 0.5 | -33.7 ± 0.5 |
| CC#C[C@H]1C[C@@]1(CO)OC | 78.2 ± 0.4 | -0.2 ± 0.4 |

* * *

# S=N[C@@H]1O[C@@H](Br)O1

| product | barrier (kcal/mol) | reaction energy (kcal/mol) |
|---|---|---|
| O=CBr.O=CN=S | 29.7 ± 2.1 | -8.4 ± 2.1 |
| O=C(Br)O/C=N\S | 42.7 ± 2.1 | -49.5 ± 2.1 |

* * *

# C=CC(C)(C)P.O=C=C(O)C=O

| product | barrier (kcal/mol) | reaction energy (kcal/mol) |
|---|---|---|
| CC(C)(P)CCC(=O)C(=O)C=O | 29.9 ± 2.2 | -31.1 ± 0.8 |